Calculated reactions, lowest barriers found (gas phase, electronic energies; closed-shell steps only; from a machine-learned potential)

{
  "reactant": "CC#CN(NCC)PCC",
  "reactions_kj_mol": [
    {
      "product": "CCNN=C=C(C)PCC",
      "barrier": 272,
      "reaction_energy": -54,
      "error": 9,
      "type": "[1,3] shift of a group"
    },
    {
      "product": "C/C=C1\\CCNN1PCC",
      "barrier": 339,
      "reaction_energy": -141,
      "error": 3
    }
  ]
}